Computed reactions and their energies (gas phase, electronic energies; from a machine-learned potential, ±0.4 kcal/mol)

reactant: CC/[CH:2]=C(\CO)C(O)=[CH2:1]
product: CC[CH:2]1C(CO)=C(O)[CH2:1]1
bonds: formed C1–C2
reaction energy: 5.0 kcal/mol